Calculated start, saddle point and product (electronic energies, gas phase; ±0.8 kcal/mol)

COCC1C=C[NH+]=C1CC#N → CO[C@]1(CC#N)[NH+]=C[C@@H]2C[C@@H]21

Start (Å)
C 1.216 1.493 -0.890
C 0.235 1.201 0.205
C -0.884 0.562 -0.547
N -0.575 0.521 -1.801
C 0.710 1.087 -2.055
C -2.138 -0.015 0.016
C -2.967 -0.552 -1.058
N -3.497 -0.930 -2.012
H 2.173 1.965 -0.741
H -0.117 2.127 0.675
H -1.180 0.108 -2.507
H 1.086 1.114 -3.062
H -1.859 -0.807 0.715
H -2.678 0.747 0.579
C 0.743 0.250 1.295
O 0.870 -1.004 0.684
C 1.510 -1.954 1.532
H 1.698 0.618 1.679
H 0.031 0.220 2.128
H 1.563 -2.884 0.976
H 0.936 -2.104 2.447
H 2.516 -1.619 1.785

Saddle point (Å), 55.5 kcal/mol above the start
C 0.992 2.102 -0.485
C 0.507 1.162 0.574
C -0.246 0.040 -0.150
N 0.176 0.252 -1.505
C 0.809 1.448 -1.667
C -1.759 -0.047 -0.033
C -2.272 -1.062 -0.950
N -2.572 -1.871 -1.720
H 1.437 3.069 -0.334
H 0.041 1.571 1.464
H -0.214 -0.278 -2.271
H 1.079 1.777 -2.658
H -2.075 -0.260 0.987
H -2.165 0.927 -0.309
C 1.764 0.419 0.815
O 0.469 -1.120 0.397
C -0.192 -1.961 1.368
H 2.318 0.077 -0.044
H 2.288 0.445 1.766
H -1.026 -2.478 0.900
H -0.520 -1.385 2.232
H 0.557 -2.685 1.668

Product (Å), 7.1 kcal/mol from the start
C 1.099 1.861 -0.254
C 0.355 0.953 0.714
C -0.295 -0.148 -0.122
N 0.202 0.178 -1.490
C 0.912 1.247 -1.556
C -1.826 -0.055 -0.121
C -2.359 -0.904 -1.183
N -2.653 -1.557 -2.091
H 1.187 2.929 -0.156
H -0.200 1.385 1.532
H 0.026 -0.460 -2.262
H 1.314 1.591 -2.499
H -2.207 -0.364 0.851
H -2.136 0.977 -0.286
C 1.838 0.942 0.723
O 0.191 -1.426 0.082
C -0.136 -2.013 1.347
H 2.345 0.079 0.317
H 2.341 1.458 1.525
H -1.190 -2.283 1.392
H 0.120 -1.338 2.165
H 0.465 -2.911 1.416

Changing bonds at start, saddle and product (Å; atoms numbered as listed): C15–O16 1.40, 2.05, 2.95; C1–C15 2.56, 2.26, 1.53; C3–O16 2.65, 1.47, 1.38


CC(C)[C@@]1(C)C(=O)CC[C@H]1F → C=CC.CC1=C(O)CCC1F (loss of propene)

Start (Å)
C 1.167 -1.674 -1.135
C 0.319 -1.074 -0.014
C -0.838 -2.023 0.298
C -0.158 0.375 -0.347
C -0.687 0.511 -1.765
C -1.243 0.783 0.656
O -2.424 0.589 0.515
C -0.622 1.533 1.828
C 0.871 1.600 1.508
C 0.920 1.412 -0.003
F 2.194 1.049 -0.413
H 0.556 -1.870 -2.017
H 1.993 -1.028 -1.418
H 1.574 -2.628 -0.803
H 0.948 -1.013 0.878
H -1.552 -2.057 -0.526
H -1.387 -1.738 1.194
H -0.449 -3.029 0.446
H -1.480 -0.209 -1.954
H 0.107 0.361 -2.494
H -1.107 1.505 -1.916
H -0.856 1.034 2.767
H -1.087 2.519 1.863
H 1.414 0.781 1.978
H 1.340 2.531 1.816
H 0.688 2.351 -0.514

Saddle point (Å), 57.0 kcal/mol above the start
C 1.116 -1.909 -0.864
C 0.284 -1.469 0.297
C -0.969 -2.048 0.554
C -0.172 0.758 -0.543
C -0.453 0.436 -1.974
C -1.136 0.801 0.443
O -2.244 0.154 0.406
C -0.655 1.539 1.669
C 0.816 1.853 1.360
C 0.973 1.636 -0.147
F 2.216 1.044 -0.422
H 0.495 -2.171 -1.718
H 1.853 -1.168 -1.156
H 1.648 -2.813 -0.560
H 0.823 -1.018 1.121
H -1.801 -1.040 0.387
H -1.222 -2.237 1.592
H -1.301 -2.809 -0.145
H -1.273 -0.275 -2.055
H 0.421 0.037 -2.483
H -0.750 1.346 -2.503
H -0.795 0.939 2.569
H -1.250 2.446 1.796
H 1.472 1.139 1.854
H 1.123 2.850 1.667
H 0.978 2.569 -0.716

Product (Å), 24.8 kcal/mol from the start
C 0.989 -2.437 -0.443
C -0.300 -2.374 0.309
C -1.489 -2.723 -0.187
C -0.110 1.138 -0.472
C -0.536 0.564 -1.781
C -0.719 1.037 0.719
O -1.857 0.378 1.034
C -0.008 1.740 1.830
C 1.081 2.521 1.083
C 1.168 1.884 -0.302
F 2.253 0.976 -0.347
H 0.832 -2.778 -1.466
H 1.473 -1.461 -0.464
H 1.680 -3.126 0.046
H -0.247 -2.022 1.333
H -2.035 -0.275 0.348
H -2.384 -2.681 0.419
H -1.590 -3.083 -1.203
H -1.519 0.098 -1.723
H 0.168 -0.192 -2.132
H -0.584 1.344 -2.543
H 0.399 1.012 2.534
H -0.684 2.386 2.389
H 2.050 2.496 1.573
H 0.785 3.564 0.972
H 1.375 2.601 -1.096

Bond lengths, start to saddle to product (Å; atoms in order): C2–C4 1.56, 2.42, 3.60; C3–H16 1.09, 1.32, 2.56; O7–H16 2.97, 1.27, 0.96